Dissociation: 4 computed examples (electronic energies, gas phase; products apart, ions in contact; from a machine-learned potential)

(barrier, reaction energy; kJ/mol)
C/[N+](N[S-])=C(\F)C#N → C/N=C(\F)C#N.N=S: 32 ± 9, -61 ± 9
NCCC(N)(Br)SN → NCCC(=[NH2+])Br.N[S-]: 216 ± 9, 208 ± 9
NCCC(N)(Br)SN → NCCC(=[NH2+])SN.[Br-]: 37 ± 2, -2 ± 3
C=C[C@]1(Br)NCN[C@@H]1C → C=CC1=[NH+]CNC1C.[Br-]: 49 ± 3, 0 ± 3